Computed barriers and reaction energies (electronic energies, gas phase; reactants and products apart; closed-shell steps only)

CC(Br)[C:1]#[N:2].CC[OH:3]>>CC[O:3][C:1](C(C)Br)=[NH:2]
broken O3–H4; formed C1–O3, N2–H4
activation energy 49.6 ± 0.6 kcal/mol, energy change -16.5 ± 0.6 kcal/mol

CCO.C[CH:1](Br)C#[N:2]>>CCO.C[C:1](Br)=C=[NH:2]
broken C1–H3; formed N2–H3
activation energy 62.1 ± 0.6 kcal/mol, energy change 25.8 ± 0.6 kcal/mol

CC(Br)[C:1]#[N:2].OC[CH3:3]>>CC(Br)[C:1](=[NH:2])[CH2:3]CO
broken C3–H4; formed C1–C3, N2–H4
activation energy 90.1 ± 0.6 kcal/mol, energy change -13.4 ± 0.6 kcal/mol

CC(Br)[C:1]#[N:2].C[CH2:3]O>>C[C@@H](Br)[C:1](=[NH:2])[C@H:3](C)O
broken C3–H4; formed C1–C3, N2–H4
activation energy 92.3 ± 0.6 kcal/mol, energy change -14.5 ± 0.6 kcal/mol

CC[OH:3].C[CH:1](Br)[Si:2](C)(C)C>>CC[O:3][Si:2](C)(C)C.C[CH2:1]Br
broken C1–Si2, O3–H4; formed C1–H4, Si2–O3
activation energy 48.4 ± 0.7 kcal/mol, energy change -25.3 ± 0.7 kcal/mol

CC(Br)C[C:1](O)=[O:2].CC[OH:3]>>CC[O:3][C:1](O)(CC(C)Br)[OH:2]
broken O3–H4; formed C1–O3, O2–H4
activation energy 39.9 ± 0.7 kcal/mol, energy change -1.8 ± 0.7 kcal/mol

CC(Br)C[C:1](=O)[OH:2].CC[OH:3]>>CC[O:3][C:1](=O)CC(C)Br.[OH2:2]
broken C1–O2, O3–H4; formed C1–O3, O2–H4
activation energy 42.3 ± 0.7 kcal/mol, energy change -4.4 ± 0.7 kcal/mol

CC(Br)[CH2:1][C:2](=O)O.CC[OH:3]>>CC(Br)[CH3:1].CC[O:3][C:2](=O)O
broken C1–C2, O3–H4; formed C1–H4, C2–O3
activation energy 80.9 ± 0.7 kcal/mol, energy change -7.0 ± 0.7 kcal/mol

CC(Br)C[C:1](=O)[OH:2].C[CH2:3]O>>C[C@@H](Br)C[C:1](=O)[C@H:3](C)O.[OH2:2]
broken C1–O2, C3–H4; formed C1–C3, O2–H4
activation energy 82.5 ± 0.7 kcal/mol, energy change 6.2 ± 0.7 kcal/mol

CC(Br)[CH2:1][C:2](=O)O.OC[CH3:3]>>CC(Br)[CH3:1].O=[C:2](O)[CH2:3]CO
broken C1–C2, C3–H4; formed C1–H4, C2–C3
activation energy 106.7 ± 0.7 kcal/mol, energy change -3.2 ± 0.7 kcal/mol

CC(Br)[SiH3:1].CC[OH:2]>>CC[O:2][SiH2:1]C(C)Br.[H:3][H:4]
broken Si1–H3, O2–H4; formed Si1–O2, H3–H4
activation energy 33.8 ± 0.5 kcal/mol, energy change -20.1 ± 0.5 kcal/mol

CC[OH:3].C[CH:1](Br)[SiH3:2]>>CC[O:3][SiH3:2].C[CH2:1]Br
broken C1–Si2, O3–H4; formed C1–H4, Si2–O3
activation energy 39.8 ± 0.5 kcal/mol, energy change -23.7 ± 0.5 kcal/mol

CC(Br)C[C:1]#[N:2].CC[OH:3]>>CC[O:3][C:1](CC(C)Br)=[NH:2]
broken O3–H4; formed C1–O3, N2–H4
activation energy 51.0 ± 0.6 kcal/mol, energy change -13.5 ± 0.6 kcal/mol

CC[OH:3].O[C:1](CCCBr)=[O:2]>>CC[O:3][C:1](O)(CCCBr)[OH:2]
broken O3–H4; formed C1–O3, O2–H4
activation energy 39.6 ± 0.7 kcal/mol, energy change 0.7 ± 0.7 kcal/mol

CC[OH:3].O=[C:1](CCCBr)[OH:2]>>CC[O:3][C:1](=O)CCCBr.[OH2:2]
broken C1–O2, O3–H4; formed C1–O3, O2–H4
activation energy 42.1 ± 0.7 kcal/mol, energy change -4.2 ± 0.7 kcal/mol

C[CH2:2][OH:3].O=C(O)[CH2:1]CCBr>>C[CH2:2][CH:1](CCBr)C(=O)O.[OH2:3]
broken C1–H4, C2–O3; formed C1–C2, H4–O3
activation energy 86.0 ± 2.1 kcal/mol, energy change -10.2 ± 0.7 kcal/mol

C[CH2:2][OH:3].O=C(O)C[CH2:1]CBr>>C[CH2:2][CH:1](CBr)CC(=O)O.[OH2:3]
broken C1–H4, C2–O3; formed C1–C2, H4–O3
activation energy 92.0 ± 2.1 kcal/mol, energy change -12.1 ± 0.7 kcal/mol

C=[O+:2][O-:3].CC[Br:1]>>C=[O:2].CC[Br+:1][O-:3]
broken O2–O3; formed Br1–O3
activation energy 15.2 ± 0.5 kcal/mol, energy change -10.6 ± 0.4 kcal/mol

BrC[CH3:1].[O+](=[CH2:2])[O-:3]>>BrC[CH2:1][CH2:2]O[OH:3]
broken C1–H4; formed C1–C2, H4–O3
activation energy 25.0 ± 0.4 kcal/mol, energy change -52.2 ± 0.4 kcal/mol

C[CH2:1]Br.[O+](=[CH2:2])[O-:3]>>C[CH:1](Br)[CH2:2]O[OH:3]
broken C1–H4; formed C1–C2, H4–O3
activation energy 25.5 ± 0.4 kcal/mol, energy change -52.6 ± 0.4 kcal/mol

C[CH2:1][Br:2].[O+](=[CH2:3])[O-:4]>>C[CH2:1][O:4]O[CH2:3][Br:2]
broken C1–Br2; formed C1–O4, Br2–C3
activation energy 34.0 ± 0.5 kcal/mol, energy change -47.3 ± 0.4 kcal/mol

CC(Br)[SiH3:1].[O+](=[CH2:2])[O-:3]>>CC(Br)[SiH2:1][CH2:2]O[OH:3]
broken Si1–H4; formed Si1–C2, H4–O3
activation energy 12.3 ± 0.5 kcal/mol, energy change -55.6 ± 0.5 kcal/mol

C=[O+:2][O-:3].C[CH:1]([SiH3])Br>>C=[O:2].C[C:1]([SiH3])(Br)[OH:3]
broken C1–H4, O2–O3; formed C1–O3, H4–O3
activation energy 16.7 ± 0.5 kcal/mol, energy change -90.9 ± 0.5 kcal/mol

C[CH:1]([SiH3])Br.[O+](=[CH2:2])[O-:3]>>C[C:1]([SiH3])(Br)[CH2:2]O[OH:3]
broken C1–H4; formed C1–C2, H4–O3
activation energy 21.9 ± 0.5 kcal/mol, energy change -53.1 ± 0.5 kcal/mol

C[CH:1]([SiH3])[Br:2].[O+](=[CH2:3])[O-:4]>>C[CH:1]([SiH3])[O:4]O[CH2:3][Br:2]
broken C1–Br2; formed C1–O4, Br2–C3
activation energy 31.9 ± 0.5 kcal/mol, energy change -45.4 ± 0.5 kcal/mol

CC(Br)[Si:1](C)(C)[CH3:2].O[CH:4]=[O:3]>>C[C@@H](Br)[Si:1](C)(C)[O:3][C@H:4](O)[CH3:2]
broken Si1–C2; formed Si1–O3, C2–C4
activation energy 58.1 ± 0.7 kcal/mol, energy change -25.4 ± 0.7 kcal/mol

C[CH:1](Br)[Si:2](C)(C)C.O[CH:4]=[O:3]>>C[C@@H:1](Br)[C@@H:4](O)[O:3][Si:2](C)(C)C
broken C1–Si2; formed C1–C4, Si2–O3
activation energy 64.5 ± 0.7 kcal/mol, energy change -28.8 ± 0.7 kcal/mol

C[CH:1](Br)[Si:2](C)(C)C.O=[CH:3][OH:4]>>C[CH:1](Br)[CH:3]=O.C[Si:2](C)(C)[OH:4]
broken C1–Si2, C3–O4; formed C1–C3, Si2–O4
activation energy 74.0 ± 0.7 kcal/mol, energy change -14.4 ± 0.7 kcal/mol

CC(Br)[Si](C)(C)[CH3:1].O=[CH:2][OH:3]>>CC(Br)[Si](C)(C)[CH2:1][CH:2]=O.[OH2:3]
broken C1–H4, C2–O3; formed C1–C2, H4–O3
activation energy 77.3 ± 0.7 kcal/mol, energy change 7.9 ± 0.7 kcal/mol

C[CH:1](Br)[Si:2](C)(C)C.O=[CH:3]O>>C[CH2:1]Br.C[Si:2](C)(C)[C:3](=O)O
broken C1–Si2, C3–H4; formed C1–H4, Si2–C3
activation energy 83.8 ± 0.7 kcal/mol, energy change 0.3 ± 0.7 kcal/mol

CC(Br)C([NH2:1])=[O:2].O[CH:4]=[O:3]>>CC(Br)C(=[NH:1])[O:2][CH:4](O)[OH:3]
broken N1–H5; formed O2–C4, H5–O3
activation energy 21.1 ± 0.6 kcal/mol, energy change 10.4 ± 0.6 kcal/mol

C[CH:1](Br)C(N)=[O:2].O[CH:4]=[O:3]>>C/[C:1](Br)=C(/N)[O:2][CH:4](O)[OH:3]
broken C1–H5; formed O2–C4, H5–O3
activation energy 42.3 ± 0.6 kcal/mol, energy change 23.1 ± 0.6 kcal/mol

CC(Br)C(=O)[NH2:1].O[CH:3]=[O:2]>>CC(Br)C(=O)[NH:1][CH:3](O)[OH:2]
broken N1–H4; formed N1–C3, H4–O2
activation energy 48.0 ± 0.6 kcal/mol, energy change -0.5 ± 0.6 kcal/mol

CC(Br)CC(=[O:1])[OH:2].O[CH:4]=[O:3]>>CC(Br)CC([O:1][CH:4](O)[OH:3])=[O:2]
broken O2–H5; formed O1–C4, H5–O3
activation energy 15.2 ± 0.7 kcal/mol, energy change 0.1 ± 0.7 kcal/mol

CC(Br)C[C:1](O)=[O:2].O=C[OH:3]>>CC(Br)C[C:1](O)([OH:2])[O:3]C=O
broken O3–H4; formed C1–O3, O2–H4
activation energy 41.5 ± 0.7 kcal/mol, energy change 4.0 ± 0.7 kcal/mol

CC(Br)[CH2:1]C(O)=[O:2].O=CO>>CC(Br)[CH:1]=C(O)[OH:2].O=CO
broken C1–H3; formed O2–H3
activation energy 66.5 ± 0.7 kcal/mol, energy change 24.6 ± 0.7 kcal/mol

CC(Br)C[C:1](=O)[OH:2].O=[CH:3]O>>CC(Br)C[C:1](=O)[C:3](=O)O.[OH2:2]
broken C1–O2, C3–H4; formed C1–C3, O2–H4
activation energy 75.7 ± 0.7 kcal/mol, energy change 12.0 ± 0.7 kcal/mol

O=C(O)CC(Br)[CH3:1].O[CH:3]=[O:2]>>O=C(O)CC(Br)[CH2:1][CH:3](O)[OH:2]
broken C1–H4; formed C1–C3, H4–O2
activation energy 81.6 ± 0.7 kcal/mol, energy change 0.6 ± 0.7 kcal/mol

CC(Br)C(=[O:1])[OH:2].O[CH:4]=[O:3]>>CC(Br)C([O:1][CH:4](O)[OH:3])=[O:2]
broken O2–H5; formed O1–C4, H5–O3
activation energy 13.3 ± 0.6 kcal/mol, energy change 0.2 ± 0.6 kcal/mol

C(=[O:3])[OH:4].CC(Br)[C:1](O)=[O:2]>>CC(Br)[C:1](O)([OH:2])[O:3]C=[O:4]
broken O4–H5; formed C1–O3, O2–H5
activation energy 15.4 ± 0.6 kcal/mol, energy change 1.0 ± 0.6 kcal/mol

C[CH:1](Br)C(O)=[O:2].O[CH:4]=[O:3]>>C/[C:1](Br)=C(/O)[O:2][CH:4](O)[OH:3]
broken C1–H5; formed O2–C4, H5–O3
activation energy 46.4 ± 0.6 kcal/mol, energy change 23.5 ± 0.6 kcal/mol